CF with 13 partners: lowest calculated barriers found (electronic energies, gas phase; relative to the pair in contact; products in contact; ±0.5 kcal/mol)

| partner | products | barrier (kcal/mol) | reaction energy (kcal/mol) |
|---|---|---|---|
| methoxide | COC.[F-] | 10 | -15 |
| hydroperoxide ion | COO.[F-] | 10 | -12 |
| hydroxide | CO.[F-] | 11 | -36 |
| tert-butyl cation | C[F+]CC(C)C | 23 | +21 |
| nitrite | CON=O.[F-] | 27 | +15 |
| azide ion | CN=[N+]=[N-].[F-] | 27 | +16 |
| chloride | CCl.[F-] | 30 | +26 |
| bromide | CBr.[F-] | 33 | +32 |
| protonated formaldehyde | C[OH+]CF | 34 | -9 |
| dihydrogen phosphate | COP(=O)([O-])O.F | 36 | -14 |
| acetylium | C/[O+]=C(/C)F | 41 | -7 |
| methoxymethyl cation | C[O+](C)CF | 41 | -8 |
| nitronium | O=[NH+][O-].[CH2+]F | 46 | +36 |